Calculated reactions, lowest barriers found (electronic energies, gas phase; products apart; from a machine-learned potential, ±4 kJ/mol)

reaction, barrier, reaction energy (kJ/mol)
C=C[C@H](CC#N)C[C@@H](C=C)OC(F)(F)F>>C[C@H]1CC=C(CC#N)C[C@@H]1OC(F)(F)F,216,-114
C=C[C@H](CC#N)C[C@@H](C=C)OC(F)(F)F>>C=C=NC/C=C/CC(C=C)OC(F)(F)F,227,131
C=C[C@H](CC#N)C[C@@H](C=C)OC(F)(F)F>>C=C=CCC(C=C)CC#N.OC(F)(F)F,325,107
C=C[C@H](CC#N)C[C@@H](C=C)OC(F)(F)F>>C=C[C@H]1C[C@H](OC(F)(F)F)CC[C@@H]1C#N,403,-96
C=C[C@H](CC#N)C[C@@H](C=C)OC(F)(F)F>>C=CC(=O)CC(C=C)CC#N.FC(F)F,577,49